Computed reactions, easiest found (gas phase, no zero-point energy; reactants and products apart; closed-shell steps only)

**CC#CSCS.O=CC(F)CO**

| product | reaction energy (kcal/mol) | barrier (kcal/mol) |
|---|---|---|
| C=C=C(SCS)[C@@H](O)[C@H](F)CO | -16.6 ± 0.8 | 29.3 ± 0.8 |
| C/C=C(/OCC(F)C=O)SCS | -28.7 ± 0.8 | 50.7 ± 0.8 |
| C[C@@H]([C]SCS)OC[C@@H](F)C=O | 18.4 ± 0.8 | 52.8 ± 0.8 |

**C=C[C@@]12C[C@@H]1N2.CC#COP**

| product | reaction energy (kcal/mol) | barrier (kcal/mol) |
|---|---|---|
| C=C=C(OP)[C@@H](C)[C@@]12C[C@@H]1N2 | -33.0 ± 0.8 | 30.1 ± 0.8 |
| C=C=C(OP)[C@H](C)[C@@]12C[C@@H]1N2 | -31.7 ± 0.8 | 31.4 ± 0.8 |

**O=C1[C@@H](C(O)=S)O[C@@H]2SN12**

| product | reaction energy (kcal/mol) | barrier (kcal/mol) |
|---|---|---|
| O=C=S.OC1=COC2SN12 | 2.6 ± 0.7 | 29.0 ± 0.7 |
| O=C(S)[C@H]1O[C@@H]2SN2C1=O | -2.6 ± 0.7 | 30.4 ± 0.7 |
| O=C1N=C(S)OC1C(O)=S | -32.8 ± 0.7 | 48.4 ± 2.1 |
| O=C1/C(=C(/O)S)OC2SN12 | 3.8 ± 0.7 | 52.6 ± 0.7 |

**C=C([BH2-][O+]1COC1=C=O)CCN**

| product | reaction energy (kcal/mol) | barrier (kcal/mol) |
|---|---|---|
| NCCC1=CC(=O)C2OC[O+]2[BH2-]1 | -60.5 ± 0.8 | 20.6 ± 0.8 |

**C=CP(C=O)C(=C)N**

| product | reaction energy (kcal/mol) | barrier (kcal/mol) |
|---|---|---|
| C=CP1C(=C)NC1O | 6.9 ± 0.6 | 52.4 ± 0.6 |
| C/C=P/C=O.C=C=N | 29.6 ± 0.6 | 57.1 ± 0.6 |
| CC1CC(=N)P1C=O | -5.9 ± 0.6 | 57.5 ± 0.6 |
| C#C.C/C(N)=P/C=O | 27.5 ± 0.6 | 62.3 ± 0.6 |
| C#CN.C/C=P\C=O | 47.2 ± 0.6 | 69.6 ± 0.6 |

**N#Cc1[nH]cc(Br)c1C#N**

| product | reaction energy (kcal/mol) | barrier (kcal/mol) |
|---|---|---|
| N#CC1=NCC(Br)=C1C#N | 18.0 ± 0.7 | 52.6 ± 0.7 |
| N#CC1=C(Br)C=NC1C#N | 21.1 ± 0.7 | 55.1 ± 0.7 |
| [C-]#[N+]c1c(Br)c[nH]c1C#N | 24.2 ± 0.7 | 60.8 ± 0.7 |
| N#CC1=C(Br)C=NC1=C=N | 30.1 ± 0.7 | 82.6 ± 0.7 |

**CON1CC=C1ON**

| product | reaction energy (kcal/mol) | barrier (kcal/mol) |
|---|---|---|
| C=C/C(=N/OC)ON | -24.1 ± 0.6 | 19.7 ± 0.6 |
| C=O.NOC1=NCC1 | -35.2 ± 0.6 | 26.7 ± 0.6 |
| C=O.NOC1=CCN1 | -19.1 ± 0.6 | 41.7 ± 2.1 |

**COC[C@@]1(O)[C@H](C)[C@H]1Cl**

| product | reaction energy (kcal/mol) | barrier (kcal/mol) |
|---|---|---|
| C/C=C/C(O)(Cl)COC | -11.2 ± 0.6 | 35.4 ± 0.7 |
| COCC(O)/C(C)=C/Cl | -8.0 ± 0.6 | 68.2 ± 0.7 |
| COCC1(O)C=C1C.Cl | 34.8 ± 0.6 | 73.4 ± 0.6 |
| COCC(=O)C(C)CCl | -18.8 ± 0.6 | 73.7 ± 0.6 |
| COCC1=C(Cl)C1C.O | 39.4 ± 0.6 | 84.0 ± 0.7 |
| CO/C=C1\[C@H](C)[C@H]1Cl.O | 20.9 ± 0.6 | 85.5 ± 0.6 |
| COC.C[C@H]1C(=O)[C@@H]1Cl | 33.5 ± 0.6 | 100.0 ± 0.6 |

**C=C[C@@H](C[C@H](C)F)OC**

| product | reaction energy (kcal/mol) | barrier (kcal/mol) |
|---|---|---|
| C/C=C/CC(C)F.C=O | 9.7 ± 0.6 | 50.7 ± 0.6 |

**C=C/C(C)=C1\OCOC1C**

| product | reaction energy (kcal/mol) | barrier (kcal/mol) |
|---|---|---|
| C/C=C(/C)C1=C(C)OCO1 | 0.7 ± 0.4 | 67.1 ± 0.4 |

**CC[C@@H](C)[C@@]1(C)C=N1**

| product | reaction energy (kcal/mol) | barrier (kcal/mol) |
|---|---|---|
| CC[C@@H](C)[C@H](C)C#N | -42.7 ± 0.6 | 42.4 ± 2.1 |
| C=C[C@@H](C)[C@@]1(C)CN1 | -6.4 ± 0.6 | 48.0 ± 0.6 |

**C/C=N\C(C)(C)C(C)F**

| product | reaction energy (kcal/mol) | barrier (kcal/mol) |
|---|---|---|
| C=CF.CCN=C(C)C | 22.2 ± 0.6 | 62.8 ± 0.6 |
| C.C=C/N=C(/C)C(C)F | 15.3 ± 0.6 | 77.2 ± 0.6 |
| C=CN=C(C)C.CCF | 17.9 ± 0.6 | 77.4 ± 0.6 |
| C.C=C/N=C(\C)C(C)F | 13.8 ± 0.6 | 77.9 ± 0.6 |